Calculated reaction path (gas phase, electronic energies; from a machine-learned potential, ±0.5 kcal/mol)

CNS/C(N)=C\F → C=N.NC(=S)CF

Reactant (Å):
C -0.701 1.755 -0.770
N -0.173 1.699 0.589
S -0.468 0.283 1.440
C 0.268 -1.036 0.518
N -0.421 -2.271 0.537
C 1.402 -0.941 -0.177
F 2.175 0.163 -0.116
H -0.491 2.741 -1.179
H -1.778 1.614 -0.731
H -0.269 0.999 -1.430
H 0.810 1.931 0.618
H -1.403 -2.148 0.735
H -0.022 -2.924 1.193
H 1.790 -1.712 -0.823

Transition state (Å), 41 kcal/mol above it:
C -0.472 1.429 -0.865
N -0.683 1.831 0.419
S -0.106 0.354 1.876
C 0.259 -0.883 0.829
N -0.629 -1.939 0.591
C 1.144 -0.583 -0.223
F 2.216 0.198 0.032
H 0.170 2.052 -1.482
H -1.344 1.008 -1.359
H 0.291 0.348 -0.834
H 0.062 2.469 0.687
H -1.354 -1.991 1.289
H -0.181 -2.832 0.448
H 1.344 -1.308 -1.005

Product (Å), at -8 kcal/mol:
C -0.697 2.219 -1.357
N -1.007 1.218 -0.637
S 0.938 0.004 2.446
C 0.472 -0.892 1.159
N -0.618 -1.678 1.146
C 1.249 -0.973 -0.136
F 2.191 0.011 -0.231
H -0.241 3.129 -0.967
H -0.886 2.177 -2.425
H 0.558 -0.868 -0.975
H -0.764 1.400 0.336
H -1.219 -1.658 1.952
H -1.007 -1.995 0.274
H 1.751 -1.940 -0.182

Bond lengths, start to saddle to product (Å; atoms in order): C1–H10 1.09, 1.32, 3.35; N2–S3 1.68, 2.15, 3.84; C6–H10 2.85, 1.40, 1.09


BC(BC)(C=C)C(O)O → BC(C=C)(C=O)[BH-](C)[OH2+]

Reactant (Å):
B 0.928 1.692 -0.396
C 0.141 0.375 -0.168
B -0.956 0.810 0.906
C -1.047 0.170 2.319
C 0.930 -0.840 0.240
C 2.217 -1.041 -0.056
C -0.734 0.042 -1.393
O -0.013 -0.462 -2.475
O -1.696 -0.898 -0.942
H 0.466 2.538 -1.096
H 1.945 1.906 0.184
H -1.734 1.652 0.568
H -1.649 -0.739 2.197
H -1.563 0.792 3.046
H -0.085 -0.151 2.720
H 0.392 -1.627 0.757
H 2.724 -1.948 0.241
H 2.801 -0.295 -0.580
H -1.227 0.943 -1.758
H 0.593 -1.126 -2.126
H -2.213 -1.170 -1.705

Transition state (Å), 46 kcal/mol above it:
B 0.923 1.701 -0.667
C 0.274 0.311 -0.411
B -0.811 0.684 0.709
C -0.688 0.267 2.195
C 1.184 -0.819 -0.020
C 2.255 -0.729 0.765
C -0.586 -0.025 -1.603
O -0.183 -0.895 -2.483
O -1.830 -1.199 -1.053
H 0.336 2.518 -1.305
H 1.975 1.972 -0.187
H -1.759 1.306 0.336
H -1.245 -0.675 2.291
H -1.173 0.975 2.867
H 0.328 0.061 2.526
H 0.903 -1.787 -0.414
H 2.828 -1.611 1.013
H 2.594 0.214 1.176
H -1.246 0.790 -1.915
H -1.146 -1.514 -2.020
H -2.713 -0.921 -1.321

Product (Å), at -10 kcal/mol:
B 0.728 1.823 -0.266
C 0.388 0.387 -0.683
B -1.048 0.168 0.263
C -0.853 0.259 1.832
C 1.335 -0.736 -0.382
C 2.230 -0.768 0.606
C -0.279 0.262 -1.993
O -0.592 -0.817 -2.495
O -1.384 -1.390 -0.108
H 0.142 2.729 -0.776
H 1.522 2.054 0.588
H -1.970 0.797 -0.192
H -1.743 -0.091 2.361
H -0.700 1.296 2.140
H -0.002 -0.322 2.188
H 1.268 -1.594 -1.042
H 2.869 -1.630 0.735
H 2.354 0.052 1.299
H -0.584 1.191 -2.490
H -1.130 -1.511 -1.064
H -2.333 -1.536 -0.041

Bond lengths, start to saddle to product (Å; atoms in order): C7–O9 1.42, 1.80, 2.74; O8–H20 0.96, 1.23, 1.68; B3–O9 2.62, 2.77, 1.64; O9–H20 2.59, 1.23, 1.00


C=C[SiH2]Cl.C=[OH+] → CO.[CH2+]/C=[SiH]\Cl (hydrogen transfer between molecules)

Reactant (Å):
Si 1.293 0.904 0.349
Cl -0.170 -0.400 1.197
C 2.225 -0.060 -0.898
C 2.104 -1.378 -1.094
H 0.481 1.989 -0.217
H 2.054 1.349 1.516
H 2.939 0.490 -1.503
H 1.418 -1.985 -0.520
H 2.697 -1.891 -1.839
C -3.490 0.342 0.600
O -2.616 0.098 -0.242
H -3.247 0.357 1.660
H -4.490 0.541 0.230
H -1.692 -0.081 0.182

Transition state (Å), 4 kcal/mol above it:
Si 0.791 0.689 0.745
Cl -0.107 -0.834 1.829
C 1.584 0.001 -0.749
C 1.629 -1.310 -1.021
H -0.404 1.515 0.322
H 1.592 1.502 1.658
H 2.042 0.697 -1.445
H 1.206 -2.050 -0.354
H 2.111 -1.683 -1.914
C -2.267 0.747 0.045
O -2.075 -0.403 -0.418
H -2.290 0.918 1.114
H -2.526 1.514 -0.675
H -1.776 -1.028 0.284

Product (Å), at -7 kcal/mol:
Si 0.910 0.421 0.954
Cl 0.491 -1.107 2.133
C 1.446 0.096 -0.728
C 1.375 -1.144 -1.238
H -0.807 1.012 0.822
H 1.252 1.660 1.647
H 1.844 0.914 -1.319
H 0.983 -1.977 -0.671
H 1.713 -1.354 -2.244
C -1.651 0.765 0.052
O -1.801 -0.580 -0.154
H -2.490 1.264 0.534
H -1.359 1.259 -0.869
H -2.395 -0.956 0.501

Bond lengths, start to saddle to product (Å; atoms in order): Si1–H5 1.47, 1.51, 1.82; H5–C10 4.38, 2.03, 1.17